Isomers, calculated energies in kJ/mol (electronic energies, gas phase; best shapes found; ±1.2 kJ/mol)

| isomer | energy |
|---|---|
| CC1=COCCC1 | 0 |
| CC1(C)C=COC1 | 16 |
| C=C(C)CCC=O | 20 |
| C=C1COC(C)C1 | 25 |
| C=COCC(=C)C | 91 |
| C=C(C)[CH-]/[O+]=C\C | 245 |